Substituent effects on [R]CN(C)N=O, calculated (gas phase, no zero-point energy; products apart; closed-shell steps only; lowest routes found; from a machine-learned potential)

R = ethynyl: C#CCN(C)N=O → C#CCN=C.N=O

| R | barrier (kcal/mol) | reaction energy (kcal/mol) |
|---|---|---|
| bromo | 58.4 ± 0.4 | 32.1 ± 0.4 |
| 2-hydroxyethyl | 58.6 ± 0.6 | 33.0 ± 2.1 |
| trifluoromethyl | 59.1 ± 0.6 | 33.1 ± 0.6 |
| ethynyl | 59.3 ± 0.5 | 32.7 ± 0.5 |
| carbamoyl | 59.7 ± 0.6 | 33.9 ± 2.1 |
| difluoromethyl | 59.9 ± 0.6 | 33.7 ± 2.1 |
| fluoromethyl | 60.5 ± 0.5 | 34.3 ± 2.1 |
| mercapto | 60.8 ± 0.4 | 35.6 ± 2.0 |
| 2-thienyl | 60.9 ± 0.7 | 34.7 ± 2.1 |
| propargyl | 60.9 ± 0.6 | 34.5 ± 2.1 |
| 4-pyridyl | 61.0 ± 0.8 | 34.8 ± 0.8 |
| dihydroxyboryl | 61.0 ± 0.6 | 35.3 ± 2.1 |
| propynyl | 61.2 ± 0.6 | 33.2 ± 2.1 |
| 2-furyl | 61.4 ± 0.7 | 34.5 ± 2.1 |
| amino | 61.4 ± 0.4 | 34.9 ± 2.0 |
| acetoxy | 61.5 ± 0.6 | 34.2 ± 2.1 |
| trifluoromethoxy | 61.7 ± 0.7 | 32.2 ± 2.1 |
| isopropyl | 61.9 ± 0.6 | 35.0 ± 2.1 |
| 2-oxopropyl | 61.9 ± 0.6 | 35.3 ± 2.1 |
| ethyl | 61.9 ± 0.5 | 34.9 ± 2.1 |
| 4-chlorophenyl | 62.4 ± 0.8 | 35.2 ± 2.2 |
| carboxy | 62.4 ± 0.6 | 33.9 ± 0.6 |
| benzyl | 62.5 ± 0.8 | 35.3 ± 2.2 |
| phenyl | 62.7 ± 0.8 | 35.8 ± 2.1 |
| cyanomethyl | 63.2 ± 0.6 | 34.0 ± 0.6 |
| 4-aminophenyl | 63.3 ± 0.8 | 36.0 ± 2.2 |
| hydroxymethyl | 63.4 ± 0.5 | 33.1 ± 2.1 |
| methylthio | 63.5 ± 0.5 | 36.0 ± 2.1 |
| dimethylphosphino | 63.7 ± 0.6 | 33.8 ± 0.6 |
| hydroxy | 63.9 ± 0.4 | 36.0 ± 0.4 |